Calculated reactions, lowest barriers found (electronic energies, gas phase; products apart; closed-shell steps only)

From CON1C(Br)=CCCC1CO
1. C=O.OCC1CCCC(Br)=N1; barrier 124 ± 3 kJ/mol, energy change -122 ± 3 kJ/mol
2. CON1[C@H]2CCC[C@]1(Br)OC2; barrier 222 ± 3 kJ/mol, energy change -48 ± 3 kJ/mol

* * *

From CCC(C)(N)CCSC
1. C=C(CC)CCSC.N; barrier 299 ± 3 kJ/mol, energy change 68 ± 3 kJ/mol
2. CCC(C)=N.CCSC; barrier 413 ± 3 kJ/mol, energy change 62 ± 3 kJ/mol
3. CC.CSCCC(C)=N; barrier 415 ± 3 kJ/mol, energy change 65 ± 3 kJ/mol

* * *

From CCC[C@]1(C)OC[C@H]1N
1. C=O.CCC/C(C)=C/N; barrier 249 ± 3 kJ/mol, energy change 48 ± 3 kJ/mol
2. C=CN.CCCC(C)=O; barrier 277 ± 3 kJ/mol, energy change -4 ± 3 kJ/mol
3. CCC[C@]1(C)O[CH-][C@H]1[NH3+]; barrier 323 ± 3 kJ/mol, energy change 319 ± 3 kJ/mol

* * *

From C=C(N)C1(CO)CP1O
1. C/C(N)=C(/CO)CP=O; barrier 51 ± 3 kJ/mol, energy change -17 ± 3 kJ/mol
2. C/C(N)=C1\CP1O.C=O; barrier 171 ± 3 kJ/mol, energy change 117 ± 3 kJ/mol
3. C=C(N)/C(=C/O)CPO; barrier 244 ± 9 kJ/mol, energy change 9 ± 3 kJ/mol
4. CC(=N)C1(CO)CP1O; barrier 282 ± 3 kJ/mol, energy change -38 ± 3 kJ/mol